Easiest reactions found, calculated (gas phase, no zero-point energy; reactants and products apart; closed-shell steps only)

product, barrier, reaction energy (kcal/mol)

BrCC1CP1.O[C@]12C[C@H]1NN2
O[C@]12C[C@H]1NN2[C@@H](CP)CBr	53.8 ± 2.2	-15.9 ± 0.8
O[C@]12C[C@H]1N([C@H](CP)CBr)N2	54.4 ± 2.1	-19.1 ± 0.8
O[C@]12C[C@H]1N(C[C@@H](P)CBr)N2	55.3 ± 0.8	-15.7 ± 0.8
O[C@]12C[C@H]1NN2C[C@@H](P)CBr	57.7 ± 0.8	-15.4 ± 0.8

* * *

C1=CNN1.O=S=C1NC1=O
O=C1N[C@]1(S[O-])[C@@H]1C=[NH+]N1	17.2 ± 2.1	+1.1 ± 2.1  (addition)

* * *

C=CCNSC#CN(C)C
C=CC=N.CN(C)C=C=S	32.1 ± 0.7	-1.9 ± 0.7
C=C1CNS[C]C1N(C)C	63.9 ± 0.7	+5.8 ± 0.7

* * *

CC(=O)C(=N)Cl.O/N=C1\NN(O)O1
CC(=O)[C@](N)(Cl)[C@]1(N=O)NN(O)O1	29.4 ± 0.9	-4.1 ± 0.9  (addition)

* * *

N/C=C1\O[C@H](CCN)[C@H]1Cl
NCC[C@@H]1C=C([C@H](N)Cl)O1	35.0 ± 0.7	+4.5 ± 0.7  ([1,3] shift of a group)
C=C[C@H]1O/C(=C\N)[C@@H]1Cl.N	65.0 ± 0.7	+15.5 ± 0.7  (loss of ammonia)
N=C[C@@]1(O)[C@H](Cl)[C@H]1CCN	69.9 ± 0.7	-0.4 ± 0.7
NC=C=CCl.NCCC=O	72.5 ± 0.7	+22.6 ± 0.7  (retro-[2+2] cycloaddition)
NC=C=C(Cl)C(O)CCN	91.8 ± 0.7	+7.0 ± 0.7

* * *

C[C@H]1C[C@@]1(N)S
C[C@H]1C[C@@]1([NH3+])[S-]	35.1 ± 0.4	+25.1 ± 0.4  ([1,3] hydrogen shift)
CC(C)C(N)=S	53.0 ± 0.4	-26.6 ± 0.4
CCCC(N)=S	54.5 ± 0.4	-25.6 ± 0.4
CC1CC1=N.S	56.4 ± 0.4	+29.5 ± 0.4  (loss of hydrogen sulfide)